Computed barriers for different R in [R]C#C with hydrogen bromide (addition) (electronic energies, gas phase; relative to separate molecules; lowest routes found)

R = methoxymethyl: Br.C#CCOC → C=C(Br)COC

| R | barrier (kcal/mol) | reaction energy (kcal/mol) |
|---|---|---|
| acetamido | 16 ± 1 | -36 ± 1 |
| 4-chlorophenyl | 31 ± 1 | -31 ± 1 |
| tert-butyl | 31 ± 1 | -32 ± 1 |
| vinyl | 33 ± 1 | -33 ± 1 |
| carbamoyl | 34 ± 1 | -36 ± 1 |
| 2-hydroxyethyl | 34 ± 1 | -31 ± 1 |
| propynyl | 35 ± 2 | -29 ± 1 |
| methoxymethyl | 36 ± 1 | -34 ± 1 |
| 2-oxopropyl | 36 ± 1 | -31 ± 1 |
| oxiranyl | 37 ± 1 | -35 ± 1 |
| methylsulfonyl | 42 ± 1 | -38 ± 1 |
| H | 42 ± 1 | -33 ± 1 |